Computed reactions, easiest found (gas phase, no zero-point energy; products apart; closed-shell steps only)

C#Cc1ccnoc1=O
* C#CC1=CC(N=O)C1=O, ΔE +202 ± 3 kJ/mol, barrier 296 ± 3 kJ/mol  ([1,3] shift of a group)
* C#CC1=CC(=N)OC1=O, ΔE -157 ± 3 kJ/mol, barrier 298 ± 3 kJ/mol
* O=C1ON2C=C=C1C=C2, ΔE +284 ± 3 kJ/mol, barrier 363 ± 3 kJ/mol  (ring closure (ring of 6))
* C=C=C1C=C=NOC1=O, ΔE +211 ± 3 kJ/mol, barrier 525 ± 3 kJ/mol  ([1,5] hydrogen shift)

CCC[C@@](C)(CC#N)[C@@H](C)O
* C=CC(C)(CC#N)CCC.O, ΔE +66 ± 3 kJ/mol, barrier 299 ± 3 kJ/mol  (loss of water)
* C=C(CCC)C(C)O.C=C=N, ΔE +216 ± 3 kJ/mol, barrier 314 ± 3 kJ/mol
* C.CCCC(C)(C=O)CC#N, ΔE +50 ± 3 kJ/mol, barrier 373 ± 3 kJ/mol  (loss of methane)
* CC=O.CCCC(C)CC#N, ΔE +58 ± 3 kJ/mol, barrier 385 ± 3 kJ/mol  (loss of acetaldehyde)

C[C@@H](CN)[C@@]1(C)CCN1
* C=C.CC(=N)C(C)CN, ΔE +36 ± 3 kJ/mol, barrier 243 ± 9 kJ/mol  (retro-[2+2] cycloaddition)
* C=C(C)C(C)CN.C=N, ΔE +62 ± 3 kJ/mol, barrier 249 ± 9 kJ/mol  (retro-[2+2] cycloaddition)
* C.CC(CN)C1=NCC1, ΔE +51 ± 3 kJ/mol, barrier 356 ± 9 kJ/mol  (loss of methane)

CC(C)(C)C(N)CC#CN
* C=C=CN.CC(C)(C)C=N, ΔE +75 ± 3 kJ/mol, barrier 212 ± 3 kJ/mol
* CC(C)(C)/C=C/C#CN.N, ΔE +52 ± 3 kJ/mol, barrier 265 ± 3 kJ/mol  (loss of ammonia)
* CC(C)(C)C(N)CC=C=N, ΔE -42 ± 3 kJ/mol, barrier 317 ± 3 kJ/mol

C=C1C(=N)C(C)=NN1C
* C=c1c([NH-])c(C)[nH][n+]1=C, ΔE +260 ± 9 kJ/mol, barrier 313 ± 3 kJ/mol  ([1,3] hydrogen shift)
* C=C1N/C1=C(C)/N=N/C, ΔE +247 ± 3 kJ/mol, barrier 377 ± 3 kJ/mol  ([1,5] shift of a group)
* C=CN(C)/N=C(/C)C#N, ΔE +69 ± 3 kJ/mol, barrier 420 ± 3 kJ/mol

C=C(SCCl)C(=O)N=C=CCl
* [O-]C1=NC(=C\Cl)/C/C1=[S+]/CCl, ΔE -11 ± 9 kJ/mol, barrier 95 ± 3 kJ/mol  (ring closure (ring of 5))
* N#CC(Cl)CC(=C=O)SCCl, ΔE -98 ± 3 kJ/mol, barrier 116 ± 3 kJ/mol  ([3,3] sigmatropic shift)
* C=C(SCCl)/C(O)=N/C#CCl, ΔE +61 ± 3 kJ/mol, barrier 168 ± 3 kJ/mol  ([1,5] hydrogen shift)
* CC(=[S+]/CCl)/C([O-])=N\C#CCl, ΔE +177 ± 3 kJ/mol, barrier 237 ± 3 kJ/mol  ([1,6] hydrogen shift)

C=C(C)B(S)CC(C)(O)CC
* CCC1(C)CB(S)C(C)(C)O1, ΔE -32 ± 3 kJ/mol, barrier 244 ± 3 kJ/mol
* C=C(C)B(S)C/C(C)=C\C.O, ΔE +55 ± 3 kJ/mol, barrier 308 ± 3 kJ/mol  (loss of water)
* C=C(C)B(C)S.CCC(C)=O, ΔE +37 ± 3 kJ/mol, barrier 339 ± 3 kJ/mol
* C=C(C)B(S)CC(C)=O.CC, ΔE +28 ± 3 kJ/mol, barrier 348 ± 3 kJ/mol  (loss of ethane)
* C.C=C(C)B(S)C/C(O)=C/C, ΔE +68 ± 3 kJ/mol, barrier 472 ± 3 kJ/mol  (loss of methane)

CC1=C(C=O)C(=S)C(S)OC1
* C=C1COC(S)C(=S)/C1=C/O, ΔE +47 ± 3 kJ/mol, barrier 133 ± 4 kJ/mol  ([1,5] hydrogen shift)
* CC1=C(C=O)[C@@]2(S)S[C@H]2OC1, ΔE +18 ± 3 kJ/mol, barrier 180 ± 3 kJ/mol
* C=C(C)C(=C=S)C=O.O=CS, ΔE +96 ± 3 kJ/mol, barrier 260 ± 3 kJ/mol  (retro-[4+2] cycloaddition)

C=C(C)C(N)NCN
* CC1(C)NCNC1N, ΔE -59 ± 2 kJ/mol, barrier 227 ± 2 kJ/mol
* C=C(C)C=N.NCN, ΔE +49 ± 2 kJ/mol, barrier 233 ± 2 kJ/mol
* C=NC(N)C(=C)C.N, ΔE +54 ± 2 kJ/mol, barrier 250 ± 2 kJ/mol  (loss of ammonia)
* C=C(C)/C=N/CN.N, ΔE +36 ± 2 kJ/mol, barrier 250 ± 2 kJ/mol  (loss of ammonia)

C=C[C@@H]1C(C)=N[C@H]2O[C@@H]12
* C=C/C=C(C)/N=C\C=O, ΔE 0 ± 3 kJ/mol, barrier 169 ± 3 kJ/mol
* C=CC1=C(C)N=CC1O, ΔE -54 ± 3 kJ/mol, barrier 232 ± 3 kJ/mol
* C=CC1=C(C)N=COC1, ΔE -65 ± 3 kJ/mol, barrier 264 ± 3 kJ/mol
* C=C=N[C@H]1O[C@H]1/C=C/C, ΔE +109 ± 3 kJ/mol, barrier 276 ± 3 kJ/mol

CC(CCF)C(C)(C)O
* C=CC(C)C(C)(C)O.F, ΔE +44 ± 3 kJ/mol, barrier 258 ± 3 kJ/mol  (loss of hydrogen fluoride)
* C=C(C)C(C)CCF.O, ΔE +60 ± 3 kJ/mol, barrier 284 ± 3 kJ/mol  (loss of water)
* CC(C)=C(C)CCF.O, ΔE +54 ± 3 kJ/mol, barrier 297 ± 3 kJ/mol  (loss of water)
* C[C@@H]1CCC[C@]1(C)O.F, ΔE -21 ± 3 kJ/mol, barrier 316 ± 3 kJ/mol  (loss of hydrogen fluoride)
* C.CC(=O)C(C)CCF, ΔE +20 ± 3 kJ/mol, barrier 365 ± 3 kJ/mol  (loss of methane)
* CC(C)=O.CCCCF, ΔE +36 ± 3 kJ/mol, barrier 365 ± 3 kJ/mol  (loss of acetone)
* C=CC(C)(C)O.CCF, ΔE +93 ± 3 kJ/mol, barrier 389 ± 9 kJ/mol
* CC(O)C(C)(C)CCF, ΔE +7 ± 3 kJ/mol, barrier 426 ± 3 kJ/mol
* C.C/C(O)=C(/C)CCF, ΔE +71 ± 3 kJ/mol, barrier 474 ± 3 kJ/mol  (loss of methane)

C[C@@H]1SPC[C@@]1(N)F
* CC1SPCC1=N.F, ΔE +59 ± 2 kJ/mol, barrier 171 ± 2 kJ/mol  (loss of hydrogen fluoride)
* CC1SPC=C1N.F, ΔE +62 ± 2 kJ/mol, barrier 173 ± 2 kJ/mol  (loss of hydrogen fluoride)
* CC1=C(N)CPS1.F, ΔE +60 ± 2 kJ/mol, barrier 176 ± 2 kJ/mol  (loss of hydrogen fluoride)
* CC1SPC=C1F.N, ΔE +99 ± 2 kJ/mol, barrier 279 ± 2 kJ/mol  (loss of ammonia)
* C=CC(N)(F)CPS, ΔE +85 ± 2 kJ/mol, barrier 291 ± 2 kJ/mol
* C[C@H](S)[C@](N)(F)C=P, ΔE +140 ± 2 kJ/mol, barrier 302 ± 2 kJ/mol
* C=P.C[C@@H]1S[C@@]1(N)F, ΔE +249 ± 2 kJ/mol, barrier 355 ± 2 kJ/mol
* NC1(F)CCSPC1, ΔE -13 ± 2 kJ/mol, barrier 387 ± 2 kJ/mol
* CCSPCC(=N)F, ΔE +59 ± 2 kJ/mol, barrier 415 ± 2 kJ/mol
* CPSC(C)C(=N)F, ΔE +56 ± 2 kJ/mol, barrier 415 ± 2 kJ/mol